Calculated relative energies of isomers, eV (gas phase, no zero-point energy; best shapes found; from a machine-learned potential)

isomer,energy
C#CC[C@H]1NC(=O)[C@H]1Oc1ccccc1,0.00
C#C/C=C\N/C(O)=C/Oc1ccccc1,0.66 ± 0.05
C#CC[C@@H]1[C@H](Oc2ccccc2)N1C=O,0.84 ± 0.05
C#CC/C=[NH+]\C([O-])=C\Oc1ccccc1,2.01 ± 0.05

isomer,energy
O=C1N[C@H](C2CC2)[C@H]1OC(F)(F)F,0.00
O=CN1[C@H](OC(F)(F)F)[C@H]1C1CC1,0.84 ± 0.04
OC1=C(OC(F)(F)F)C(C2CC2)N1,1.33 ± 0.04

isomer,energy
CC(=O)O[PH]1=CC=CN1,0.00
CC(=O)OP/C=C/C=N,0.23 ± 0.03
C[C@]12ONC=C[C@H]1PO2,2.15 ± 0.03

isomer,energy
NC1CO/C1=N/O[SiH3],0.00
N[C@H]1CO[C@]12NO[SiH2]2,0.53 ± 0.02
N[C@H]1CO[C@]1([SiH3])N=O,1.77 ± 0.02
NC(C[O-])C([SiH3])=[N+]=O,3.18 ± 0.09

isomer,energy
O=CNC/C(O)=C/F,0.00
O=CNC/C(O)=C\F,0.01 ± 0.02
O=C1CNCOC1F,0.10 ± 0.02
OC1=CNCOC1F,0.41 ± 0.02
C=NCC(=O)C(O)F,0.42 ± 0.02
F[C@]12OCNC[C@H]1O2,0.75 ± 0.02
O[C@]12CN1CO[C@H]2F,0.99 ± 0.02
C=NCOC(F)C=O,1.09 ± 0.02

isomer,energy
N[SiH2][C@H]1COC[C@H]1O,0.00
N/C=C/COC[SiH2]O,0.28 ± 0.02
N[C@H]1[SiH2]COC[C@H]1O,1.18 ± 0.02
NC[SiH2]COCC=O,1.80 ± 0.02
N[C@H]1[SiH-]C[OH+]C[C@H]1O,4.09 ± 0.02